Calculated reaction energies (electronic energies, gas phase; products apart; from a machine-learned potential, ±0.6 kcal/mol)

reaction, reaction energy (kcal/mol)
C#CCNC(=S)Nc1ccc(OC)cc1>>C#CCN/C(S)=N\c1ccc(OC)cc1  15
C#CCNC(=S)Nc1ccc(OC)cc1>>C#CC/N=C(/S)Nc1ccc(OC)cc1  15
CNC(=S)NCC(=O)O>>C/N=C(/S)NCC(=O)O  20
CNC(=S)NCC(=O)O>>CNC1=NCC(O)(O)S1  20
CNC(=S)NCC(=O)O>>C/N=C(\[S-])[NH2+]CC(=O)O  27
CNC(=S)NCC(=O)O>>C[NH2+]/C([S-])=N/CC(=O)O  26
CNC(=S)NCC(=O)O>>CN1C(=S)NCC1(O)O  6
CNC(=S)NCC(=O)O>>C=C(O)OSC(=N)NC  53
CNC(=S)NCC(=O)O>>CNC(=S)NC.O=C=O  -4